Computed reactant, transition state and product (electronic energies, gas phase; machine-learned potential, ±0.6 kcal/mol)

CCN(CO)C(C)=S → C=O.CC/N=C(\C)S (loss of formaldehyde)

19
reactant, positions in Å
C 1.149 -1.381 -0.908
C 0.951 -0.659 0.417
N -0.342 0.018 0.481
C -1.511 -0.822 0.720
O -2.219 -1.125 -0.443
C -0.526 1.302 0.136
C 0.705 2.136 -0.104
S -2.036 1.982 -0.025
H 1.146 -0.671 -1.734
H 2.101 -1.910 -0.908
H 0.346 -2.096 -1.080
H 0.983 -1.370 1.243
H 1.742 0.063 0.588
H -2.139 -0.301 1.443
H -1.158 -1.762 1.135
H -2.658 -0.300 -0.696
H 0.396 3.137 -0.385
H 1.317 2.190 0.796
H 1.314 1.715 -0.904

19
transition state, 33.7 kcal/mol above the reactant
C 0.119 1.106 -1.829
C 0.424 1.234 -0.343
N -0.215 0.165 0.402
C -2.065 0.413 0.823
O -2.709 -0.632 0.587
C 0.382 -0.930 0.688
C 1.830 -1.198 0.375
S -0.445 -2.235 1.497
H 0.545 0.188 -2.232
H 0.535 1.950 -2.377
H -0.956 1.076 -1.995
H 0.019 2.173 0.038
H 1.501 1.249 -0.170
H -1.816 0.690 1.859
H -2.169 1.278 0.154
H -1.716 -1.697 1.271
H 2.466 -0.436 0.825
H 2.122 -2.170 0.761
H 1.993 -1.186 -0.701

19
product, 27.5 kcal/mol relative to the reactant
C 0.292 1.132 -1.899
C 0.594 1.174 -0.409
N -0.119 0.101 0.270
C -2.804 0.513 0.946
O -3.363 -0.556 0.885
C 0.522 -0.941 0.615
C 2.000 -1.199 0.447
S -0.312 -2.294 1.382
H 0.649 0.201 -2.338
H 0.774 1.963 -2.413
H -0.781 1.191 -2.071
H 0.234 2.115 0.008
H 1.674 1.139 -0.246
H -2.244 0.825 1.837
H -2.844 1.234 0.117
H -1.549 -1.782 1.295
H 2.581 -0.446 0.975
H 2.270 -2.177 0.837
H 2.274 -1.160 -0.607

Changing bonds at start, saddle and product (Å; atoms numbered as listed): N3–C4 1.46, 1.91, 2.80; O5–H16 0.97, 1.61, 2.23; S8–H16 2.46, 1.40, 1.34